Calculated reactions, lowest barriers found (electronic energies, gas phase; products apart; from a machine-learned potential, ±2 kJ/mol)

From COC/C(S)=C\N
- C=C(S)C=N.CO: barrier 163 kJ/mol   energy change 62 kJ/mol  (loss of methanol)
- C=C(S)CN.C=O: barrier 224 kJ/mol   energy change 60 kJ/mol  (loss of formaldehyde)
- COCC(=S)CN: barrier 251 kJ/mol   energy change 19 kJ/mol  ([1,3] hydrogen shift)
- COC.NC=C=S: barrier 386 kJ/mol   energy change 148 kJ/mol